Loss of hydrogen fluoride: 10 computed examples (electronic energies, gas phase; products apart; closed-shell steps only; machine-learned potential)

reaction energy, barrier in kcal/mol
CCC(O)(F)C#N | C/C=C(\O)C#N.F | 14.3 ± 0.5 | 61.6 ± 0.5
CCN1CNC1(F)CC | CCC1=NCN1CC.F | 12.3 ± 0.6 | 27.9 ± 0.6
C/N=C(\N)CC(N)(F)[SiH3] | C/N=C(\N)CC(N)=[SiH2].F | 30.3 ± 0.7 | 38.9 ± 0.7
OCC1(F)CCC1 | F.OCC1=CCC1 | 22.6 ± 0.5 | 60.4 ± 0.5
CC=C=C(C)C(C)(C)F | CC#CC(C)=C(C)C.F | 11.9 ± 0.6 | 61.3 ± 0.6
FC12CC=C1OCC2=S | F.S=C1COC2=C1C=C2 | 28.1 ± 0.6 | 75.5 ± 2.1
CSCC(C)(F)Br | C=C(Br)CSC.F | 18.1 ± 0.5 | 63.8 ± 0.5
CC=C=C(C)C(C)(C)F | C=C(C)C(C)=C=CC.F | 13.5 ± 0.6 | 54.6 ± 0.6
CN[C@@H](C)C[C@](F)(NCl)OC | CNC(C)/C=C(/NCl)OC.F | 20.8 ± 0.8 | 49.4 ± 0.8
C/C=C(/F)CCCC | CC=C=CCCC.F | 25.8 ± 0.6 | 72.9 ± 0.6